Computed reactions and their energies (gas phase, no zero-point energy; reactants and products apart; closed-shell steps only; ±0.6 kcal/mol)

C#CC1NC=CC1=O
* c1cc2occc2[nH]1, energy change -28 kcal/mol
* C1=COC2C=CNC=12, energy change 39 kcal/mol
* C=C1C2C(=O)C=CN12, energy change 9 kcal/mol
* C#C[C@H]1N2C=C[C@@]12O, energy change 63 kcal/mol
* C#C[C@H]1N2C=C[C@]12O, energy change 63 kcal/mol
* C#CC1N=CC=C1O, energy change 9 kcal/mol

C=C1CNC=C(C2(C)CC2)S1
* C=C1[CH-][NH+]=CC(C2(C)CC2)S1, energy change 21 kcal/mol
* C=C=C.CC1(C(=S)C=N)CC1, energy change 48 kcal/mol
* CC1([C@]23C=NC[C@@]2(C)S3)CC1, energy change -8 kcal/mol
* CC1=[S+][C-](C2(C)CC2)C=NC1, energy change 20 kcal/mol
* C=CS/C(=C\N=C)C1(C)CC1, energy change 22 kcal/mol

C=C=CC(CC)(CO)C(=C)C
* C=C1C[C@]2(C)[C@H]1[C@]2(CC)CO, energy change -2 kcal/mol
* C=C(C)C1(CC)C=C(C)OC1, energy change -30 kcal/mol

Cc1cnc2[nH]scc1-2
* CC1=C2[CH-][S+]=NC2N=C1, energy change 33 kcal/mol
* Cc1c[nH]c2nscc12, energy change -21 kcal/mol
* C=C1C=NC2NSC=C12, energy change 20 kcal/mol

COC(=NO)OC
* COC(=O)N(C)O, energy change -24 kcal/mol
* CO/N=C(\O)OC, energy change -8 kcal/mol
* COC.O=C=NO, energy change 18 kcal/mol
* COC1(NO)CO1, energy change 18 kcal/mol
* COC1=NOCO1.[H][H], energy change 22 kcal/mol

C=C1CSSC1.CN1CC1P
* CN1CC1PCC1CSSC1, energy change -27 kcal/mol